Calculated reaction energies (electronic energies, gas phase; products apart; ±3 kJ/mol)

From C=CC(CCO)N/C=C/[SiH3]
→ N=CC([SiH3])C/C=C/CCO: reaction energy -22 kJ/mol
→ C[C@@H]1OCC[C@@H]1N/C=C/[SiH3]: reaction energy -60 kJ/mol
→ C=CC(CCO)/N=C/C[SiH3]: reaction energy -14 kJ/mol
→ C=C=CCCO.N=CC[SiH3]: reaction energy 122 kJ/mol
→ OCC[C@@H]1CC[C@H]([SiH3])C=N1: reaction energy -99 kJ/mol
→ C[C@@H]1[C@H](CCO)N1/C=C/[SiH3]: reaction energy 40 kJ/mol
→ C=C[C@@H]1CCO[C@@H]([SiH3])CN1: reaction energy 15 kJ/mol
→ C=C[C@@H]1C[C@@H](O)[C@H](C[SiH3])N1: reaction energy -51 kJ/mol
→ C=C.OCC/C=N/C=C/[SiH3]: reaction energy 76 kJ/mol